Computed reactions and their energies (electronic energies, gas phase; reactants and products apart; ±0.6 kcal/mol)

FC(F)C[N:1]=[C:2]=S.[ClH:3]>>FC(F)C[NH:1][C:2](=S)[Cl:3]
broken Cl3-H4; formed N1-H4, C2-Cl3
ΔE -10.2 kcal/mol

FC(F)CN=[C:1]=[S:2].[ClH:3]>>FC(F)C/N=[C:1](/[SH:2])[Cl:3]
broken Cl3-H4; formed C1-Cl3, S2-H4
ΔE 0.0 kcal/mol

F[CH:1](CN=C=S)[F:2].[ClH:3]>>F[CH:1](CN=C=S)[Cl:3].[FH:2]
broken C1-F2, Cl3-H4; formed C1-Cl3, F2-H4
ΔE 1.8 kcal/mol

---

S=[C:2]=[N:1]CC1CC1.[ClH:3]>>S=[C:2]([NH:1]CC1CC1)[Cl:3]
broken Cl3-H4; formed N1-H4, C2-Cl3
ΔE -8.8 kcal/mol

C1CC1CN=[C:1]=[S:2].[ClH:3]>>C1CC1C/N=[C:1](/[SH:2])[Cl:3]
broken Cl3-H4; formed C1-Cl3, S2-H4
ΔE 2.0 kcal/mol

---

S=[C:2]=[N:1]Cc1ccco1.[ClH:3]>>S=[C:2]([NH:1]Cc1ccco1)[Cl:3]
broken Cl3-H4; formed N1-H4, C2-Cl3
ΔE -9.7 kcal/mol

[ClH:3].c1coc(CN=[C:1]=[S:2])c1>>c1coc(C/N=[C:1](/[SH:2])[Cl:3])c1
broken Cl3-H4; formed C1-Cl3, S2-H4
ΔE 1.3 kcal/mol

S=C=NC[c:1]1cc[cH:2]o1.[ClH:3]>>S=C=NC[C:1]1([Cl:3])C=C[CH2:2]O1
broken Cl3-H4; formed C1-Cl3, C2-H4
ΔE -4.1 kcal/mol

S=C=NC[c:1]1occ[cH:2]1.[ClH:3]>>S=C=NC[C:1]1([Cl:3])OC=C[CH2:2]1
broken Cl3-H4; formed C1-Cl3, C2-H4
ΔE -3.1 kcal/mol

S=C=NC[c:1]1cc[cH:2]o1.[ClH:3]>>S=C=NC[C@@H:1]1C=C[C@@H:2]([Cl:3])O1
broken Cl3-H4; formed C1-H4, C2-Cl3
ΔE -1.5 kcal/mol

S=C=NCc1c[cH:1][cH:2]o1.[ClH:3]>>S=C=NCC1=C[CH2:1][CH:2]([Cl:3])O1
broken Cl3-H4; formed C1-H4, C2-Cl3
ΔE -3.4 kcal/mol

---

S=[C:2]=[N:1]COc1ccccc1.[ClH:3]>>S=[C:2]([NH:1]COc1ccccc1)[Cl:3]
broken Cl3-H4; formed N1-H4, C2-Cl3
ΔE -7.7 kcal/mol

[ClH:3].c1ccc(OCN=[C:1]=[S:2])cc1>>c1ccc(OC/N=[C:1](/[SH:2])[Cl:3])cc1
broken Cl3-H4; formed C1-Cl3, S2-H4
ΔE 1.4 kcal/mol

S=[C:2]=[N:1]COc1ccccc1.[ClH:3]>>S=[CH:2][N:1](COc1ccccc1)[Cl:3]
broken Cl3-H4; formed N1-Cl3, C2-H4
ΔE 22.6 kcal/mol

---

COCC[N:1]=[C:2]=S.[ClH:3]>>COCC[NH:1][C:2](=S)[Cl:3]
broken Cl3-H4; formed N1-H4, C2-Cl3
ΔE -7.9 kcal/mol

COCCN=[C:1]=[S:2].[ClH:3]>>COCC/N=[C:1](/[SH:2])[Cl:3]
broken Cl3-H4; formed C1-Cl3, S2-H4
ΔE 2.0 kcal/mol

---

COC[N:1]=[C:2]=S.[ClH:3]>>COC[NH:1][C:2](=S)[Cl:3]
broken Cl3-H4; formed N1-H4, C2-Cl3
ΔE -9.2 kcal/mol

COCN=[C:1]=[S:2].[ClH:3]>>COC/N=[C:1](/[SH:2])[Cl:3]
broken Cl3-H4; formed C1-Cl3, S2-H4
ΔE 1.7 kcal/mol